[1,3] shift of a group, calculated barrier and reaction energy (gas phase, no zero-point energy; closed-shell steps only)

barrier, reaction energy in kcal/mol
- CSC(=S)N(C)C(C)=O → CC(=O)[N+](C)(C)C(=S)[S-]: 71.7 ± 0.6, 24.0 ± 0.6
- C/C(F)=C(/OOCl)C(F)=S → CC(F)(OCl)C(=O)C(F)=S: 5.9 ± 0.7, -66.6 ± 0.7
- CB1OC[C@@H](C)[C@@]1(F)C(=O)O → CB1OCC(C)C(F)=C(O)O1: 27.1 ± 0.8, -0.8 ± 0.8
- CN(O)/C(Cl)=C/S → C/N=C(/Cl)C(O)S: 43.3 ± 2.1, -36.5 ± 0.5
- C=CCNC(C)(N)SC → C=CC[NH+](C)C(C)(N)[S-]: 69.5 ± 0.6, 17.1 ± 0.6
- C=C=NC1(F)CC=NS1 → C=C(F)/N=C1/CC=NS1: 48.4 ± 0.7, -16.2 ± 0.7